Calculated reaction energies (electronic energies, gas phase; products apart; closed-shell steps only)

NOC1=CNC=CC1
* NOC1=C[NH2+]C=C[CH-]1, energy change 44.7 ± 0.6 kcal/mol  (hydrogen shift)
* NO[C@@]12C=NC[C@@H]1C2, energy change 11.5 ± 0.6 kcal/mol
* NO[C@@]12CN=C[C@@H]1C2, energy change 11.1 ± 0.6 kcal/mol

* * *

C=C(CC)[C@@]1(F)C[C@H]1C
* C=CC/C(F)=C(\C)CC, energy change -6.7 ± 0.6 kcal/mol
* CCC1=C(F)C(C)CC1, energy change -25.0 ± 0.6 kcal/mol  ([1,3] shift of a group)
* C=CC/C(F)=C(/C)CC, energy change -6.8 ± 0.6 kcal/mol
* C=CC(C)(F)C(=C)CC, energy change -7.0 ± 0.6 kcal/mol
* CC[C@H]1CC[C@@H]2C[C@@]21F, energy change -13.8 ± 0.6 kcal/mol

* * *

CC=C=CCCCB(C)C
* C/C=C1/CCCC1B(C)C, energy change -27.1 ± 0.7 kcal/mol
* CC=C=C(CCC)B(C)C, energy change -6.1 ± 0.7 kcal/mol
* CCC1=CCC1CB(C)C, energy change -4.7 ± 0.7 kcal/mol

* * *

O=C[C@@H]1CC[C@@H]1CO
* O[C@H]1OC[C@H]2CC[C@H]21, energy change -5.7 ± 0.3 kcal/mol
* O/C=C1/CCC1CO, energy change 8.6 ± 0.3 kcal/mol  ([1,3] hydrogen shift)
* C=O.O=CC1CCC1, energy change 21.0 ± 0.3 kcal/mol  (loss of formaldehyde)

* * *

C=CC/C(O)=C/C(=O)CC(F)F
* C=CCC(=O)/C=C(\O)CC(F)F, energy change 0.2 ± 0.8 kcal/mol  ([1,5] hydrogen shift)
* C=CC.O=C=CC(=O)CC(F)F, energy change 25.5 ± 0.8 kcal/mol  (loss of propene)
* O[C@@]12C=C(CC(F)F)OC[C@@H]1C2, energy change 20.6 ± 0.8 kcal/mol
* O=C1CCCC1C(=O)CC(F)F, energy change -15.2 ± 0.8 kcal/mol

* * *

C#CC(N)=C=C
* C#CC(=N)C=C, energy change -19.3 ± 0.4 kcal/mol  ([1,3] hydrogen shift)
* C#C.C=C=C=N, energy change 31.8 ± 0.4 kcal/mol  (loss of acetylene)

* * *

COC([O-])(F)Cc1ccc(F)cc1
* COC1C=C(F)[CH-]C=C1CC(=O)F, energy change 32.0 ± 0.9 kcal/mol  ([1,4] shift of a group)

* * *

CC(=O)/C=C(/N)O
* CC(=O)C=C=O.N, energy change 29.0 ± 0.5 kcal/mol  (loss of ammonia)
* CC(=O)CC(N)=O, energy change -4.1 ± 0.5 kcal/mol  ([1,3] hydrogen shift)
* C.NC(=O)C=C=O, energy change 19.9 ± 0.5 kcal/mol  (loss of methane)
* CC(O)=C=C(N)O, energy change 44.3 ± 0.5 kcal/mol  ([1,3] hydrogen shift)
* C/C(O)=C\C(=N)O, energy change 17.1 ± 0.5 kcal/mol  ([1,5] hydrogen shift)